Calculated relative energies of isomers, kJ/mol (gas phase, no zero-point energy; best shapes found; ±2 kJ/mol)

C1=N[C@@H]2COC[C@@H]2C1  0
C=CN/C(C)=C/C=O  43
N=CCC1C=CCO1  69
C/C=N/C1C=COC1  71
C=CNC1C=COC1  85
C=CN[C@@H]1C[C@@H]1C=O  101

---

C/C=C1/CCNC1=P  0
C=CC1CCNC1=P  21
C=CC1=C(P)NCC1  27
C=CC(C=C)C(=N)P  101
PC12CC=C1CCN2  142
C=C[C-]1CC[NH2+]C1=P  154

---

C=C1C(C)=CC1(C)Br  0
C#C/C(C)=C/C(C)Br  37
C=C=C(C)/C=C(/C)Br  39

---

C=C/C(Cl)=C(\C)OC  0
COCC=C=C(C)Cl  68
COC(C)(Cl)C1=CC1  125

---

C=CCC(=O)N(C)S  0
CN(S)[C@@]12C[C@@H]1CO2  187
C/N=C1\CC1COS  210
C=CCO[C]N(C)S  225

---

CC1=CCC=C1C(C)F  0
CC1=C(C(C)F)CC=C1  0
CC1=CC=C[C@@H]1[C@@H](C)F  5